Calculated reactions, lowest barriers found (gas phase, no zero-point energy; products apart; from a machine-learned potential, ±0.6 kcal/mol)

From C[C@H]1C[SiH2]CC[C@@]1(C)Cl

| product | barrier (kcal/mol) | reaction energy (kcal/mol) |
|---|---|---|
| C=C1CC[SiH2]CC1C.Cl | 48.0 | +21.2 |
| CC(C)C1(Cl)CC[SiH2]C1 | 92.8 | +3.1 |
| C=CC(C)(Cl)CC[SiH2]C | 112.4 | +19.2 |